Computed reactions and their energies (gas phase, electronic energies; products apart; machine-learned potential, ±0.7 kcal/mol)

CC[C:1](C[OH:4])([OH:2])[F:3]>>CC[C:1](C[OH:4])=[O:2].[FH:3]
broken C1-F3, O2-H5, O4-H6; formed F3-H6, O4-H5
ΔE 10.2 kcal/mol

C[CH2:1][C:2](O)(CO)[F:3]>>C/[CH:1]=[C:2](/O)CO.[FH:3]
broken C1-H4, C2-F3; formed F3-H4
ΔE 23.9 kcal/mol

C[CH2:1][C:2](F)(CO)[OH:3]>>C/[CH:1]=[C:2](\F)CO.[OH2:3]
broken C1-H4, C2-O3; formed O3-H4
ΔE 25.7 kcal/mol

CC[C:1](F)([OH:2])[CH2:3]O>>CC/[C:1](F)=[CH:3]/O.[OH2:2]
broken C1-O2, C3-H4; formed O2-H4
ΔE 23.1 kcal/mol

C[CH2:1][C:2](F)(CO)[OH:3]>>C[CH3:1].OC[C:2](F)=[O:3]
broken C1-C2, O3-H4; formed C1-H4
ΔE 10.2 kcal/mol

CC[CH2:1][CH:2](CO)[O:3]C=[C:4]=N>>CC/[CH:1]=[CH:2]/CO.N=[CH:4]C=[O:3]
broken C1-H5, C2-O3; formed C4-H5
ΔE -4.2 kcal/mol

CCCC(O[CH:2]=[C:3]=N)[CH2:1]O>>CCC[C@@H]1O[C@@H:2]([CH:3]=N)[C@H:1]1O
broken C1-H4; formed C1-C2, C3-H4
ΔE -16.8 kcal/mol

CCCC(CO)O[CH:1]=[C:2]=[NH:3]>>CCC[C@@H](CO)O[C@@H:1]1[CH:2]=[N:3]1
broken N3-H4; formed C1-N3, C2-H4
ΔE 5.6 kcal/mol

CCC[CH:1](OC=C=N)[CH2:2][OH:3]>>CCC[C:1](OC=C=N)=[CH2:2].[OH2:3]
broken C1-H4, C2-O3; formed O3-H4
ΔE 7.7 kcal/mol

CC[C:1](C)([NH2:2])[S:3][C:4](C)=C(N)N>>CC[C:1](C)=[NH:2].C[CH:4](C(N)=[NH2+])[S-:3]
broken C1-S3, N2-H5; formed C4-H5
ΔE 26.1 kcal/mol

CC[C:1](C)([NH2:2])[S:3]C(C)=C(N)N>>CC(=C(N)N)[SH:3].CC[C:1](C)=[NH:2]
broken C1-S3, N2-H4; formed S3-H4
ΔE 18.6 kcal/mol

CC[C:1](N)([CH3:2])[S:3]C(C)=[C:4](N)N>>CC(=[S:3])[CH:4](N)N.CC[C:1](N)=[CH2:2]
broken C1-S3, C2-H5; formed C4-H5
ΔE 29.9 kcal/mol

CC[C:1](C)(N)[S:2]C(C)=C(N)[NH2:3]>>CC(C(N)=[NH:3])=[S:2].CC[CH:1](C)N
broken C1-S2, N3-H4; formed C1-H4
ΔE 16.8 kcal/mol